Lowest calculated barriers found (electronic energies, gas phase; reactants and products apart; from a machine-learned potential)

product, reaction energy, barrier (kcal/mol)

C1CO1.CN
CNCCO	-33.5 ± 0.3	49.0 ± 0.4
CCOCN	-35.0 ± 0.3	71.3 ± 2.0
CN.Clc1ccc(C2CO2)cc1
CNCC(O)c1ccc(Cl)cc1	-32.7 ± 0.8	46.1 ± 0.8
CN[C@@H]1CC([C@@H]2CO2)=CC=C1Cl	12.7 ± 0.8	62.6 ± 0.8
CN[C@@]1(Cl)C=CC([C@H]2CO2)=CC1	10.6 ± 0.8	63.7 ± 0.8
C=N.CC(O)c1ccc(Cl)cc1	-15.5 ± 0.8	63.9 ± 0.8
CN[C@@]1([C@@H]2CO2)C=CC(Cl)=CC1	15.1 ± 0.8	64.7 ± 0.9
CN.FC(F)(F)C1CO1
CNCC(O)C(F)(F)F	-36.0 ± 0.6	43.9 ± 0.7
C=N.CC(O)C(F)(F)F	-19.9 ± 0.6	57.3 ± 0.6
CNC(F)(F)C1CO1.F	-7.7 ± 0.6	72.7 ± 0.6
CN.O=[N+]([O-])C1CO1
CNCC=O.O=NO	-25.1 ± 0.6	15.3 ± 0.6
CNC1CO1.O=NO	-8.2 ± 0.6	51.9 ± 0.7
C#CCC1CO1.CN
C#CCC(O)CNC	-34.3 ± 0.6	48.5 ± 0.6
CN.c1coc(C2CO2)c1
CNCC(O)c1ccco1	-33.4 ± 0.7	49.9 ± 0.7
CN[C@@H]1CC=C([C@@H]2CO2)O1	-7.1 ± 0.7	55.6 ± 0.7
C=C(O)c1ccco1.CN	-19.2 ± 0.7	56.6 ± 2.2
CN[C@@]1([C@@H]2CO2)CC=CO1	-7.6 ± 0.7	57.0 ± 0.7
BC.CC(C)(C)C1CO1
CBCOCC(C)(C)C	-35.1 ± 0.6	28.1 ± 0.7
BC1(C(C)(C)C)CO1.C	-1.6 ± 0.6	33.1 ± 0.6
BC.c1cc(C2CO2)ccn1
C[BH-]1C2C=NCC=C2C2C[O+]12	-10.9 ± 0.8	30.9 ± 0.8
BC[C@@H]1C=NCC=C1[C@@H]1CO1	12.6 ± 0.8	57.6 ± 0.8
BC.Nc1ccc(C2CO2)cc1
CB[C@@H]1C=C([C@@H]2CO2)CC=C1N	-0.7 ± 0.8	35.2 ± 0.9
C[BH-]1C2C(=[NH2+])CC=C(C3CO3)C12	-4.2 ± 0.8	39.9 ± 0.9
CB[C@@H]1C=C(N)CC=C1[C@@H]1CO1	-3.9 ± 0.8	40.1 ± 0.9
BC.OCCC1CO1
CBCOCCCO	-32.3 ± 0.6	31.0 ± 0.6
CBC(CCO)OC	-29.6 ± 0.6	31.3 ± 0.6
C=P(C)(C)C.FCC1CO1
CP(C)(C)(F)CCC1CO1	-48.8 ± 0.7	27.1 ± 0.7
CP1(C)(C)CCC(CF)O1	-60.5 ± 0.7	36.0 ± 0.8
CP1(C)(C)CC(CF)CO1	-58.5 ± 0.7	39.5 ± 0.8
C=P(C)(C)C.COC1CO1
COC1COP(C)(C)(C)C1	-52.6 ± 0.7	31.5 ± 0.7
COC1CCP(C)(C)(C)O1	-63.9 ± 0.7	32.4 ± 0.8